Calculated reactions, lowest barriers found (electronic energies, gas phase; products apart; closed-shell steps only)

Reactions of CC[C@H](C=S)[C@@](C)(N)CC

| product | reaction energy (kcal/mol) | barrier (kcal/mol) |
|---|---|---|
| CC/C(=C\S)C(C)(N)CC | -1.5 ± 0.7 | 65.2 ± 0.7 |
| C=C(CC)C(C=S)CC.N | +15.0 ± 0.7 | 70.6 ± 0.7 |
| C/C=C(\C)C(C=S)CC.N | +13.8 ± 0.7 | 79.3 ± 0.7 |
| C.CC/C(N)=C(\C=S)CC | +3.1 ± 0.7 | 90.4 ± 0.7 |

---

Reactions of C=C(CC)C(C)(CC)C[SiH3]

| product | reaction energy (kcal/mol) | barrier (kcal/mol) |
|---|---|---|
| C=C.CC/C(C)=C(\C)C[SiH3] | +23.3 ± 0.7 | 57.9 ± 0.7 |
| CC[C@]1(C)C[SiH2][C@@]1(C)CC | -4.0 ± 0.7 | 61.8 ± 2.1 |
| C=[SiH2].CC/C(C)=C(/C)CC | +40.9 ± 0.7 | 62.5 ± 0.7 |
| CC[C@H]1C[C@@H](C)[C@@]1(C)C[SiH3] | +2.8 ± 0.7 | 84.0 ± 2.1 |
| C=C(CC)C(=C)CC.C[SiH3] | +17.5 ± 0.7 | 105.4 ± 0.7 |

---

Reactions of C=C/C=C(/C=C)C(=O)Cl

| product | reaction energy (kcal/mol) | barrier (kcal/mol) |
|---|---|---|
| C=CC1=C(Cl)OCC=C1 | +5.5 ± 0.6 | 28.4 ± 0.6 |
| C=CC(=C=O)/C=C\CCl | +11.1 ± 0.6 | 34.2 ± 0.6 |
| C=C=C/C(C=C)=C(\O)Cl | +27.7 ± 0.7 | 49.3 ± 0.6 |
| C=CC(=C=O)/C=C/CCl | +10.8 ± 0.6 | 52.5 ± 0.6 |
| C=CC1=C(Cl)O[C@H]2C[C@@H]12 | +16.4 ± 0.6 | 62.5 ± 2.1 |

---

Reactions of CC(=O)CCC(=O)[S+](C)C(C)=O

| product | reaction energy (kcal/mol) | barrier (kcal/mol) |
|---|---|---|
| C=C(O)[S+](C)C(=O)CCC(C)=O | +11.4 ± 0.8 | 74.9 ± 0.8 |

---

Reactions of C[C@H]1NOC[C@@H](O)N1CN

| product | reaction energy (kcal/mol) | barrier (kcal/mol) |
|---|---|---|
| CC(NCN)NOCC=O | +10.2 ± 0.7 | 43.6 ± 0.7 |
| CC(=N)N(CN)C(O)CO | -40.4 ± 0.7 | 59.0 ± 2.1 |
| C/C=N\OCC(O)NCN | +0.8 ± 0.7 | 63.0 ± 0.7 |
| C=N.C[C@H]1NOC[C@@H](O)N1 | +18.3 ± 0.7 | 64.0 ± 0.7 |
| CN[C@H]1OC[C@@H](O)N1CN | -30.7 ± 0.7 | 73.3 ± 0.7 |
| CONC(C)N(C=O)CN | -6.6 ± 0.7 | 82.4 ± 0.7 |

---

Reactions of CN1C(O)=COC1CO

| product | reaction energy (kcal/mol) | barrier (kcal/mol) |
|---|---|---|
| C[NH+]1C([O-])=COC1CO | +13.7 ± 0.6 | 47.5 ± 0.6 |
| CNC(CO)OC=C=O | +15.7 ± 0.6 | 47.8 ± 0.6 |
| CN1C(=O)COC1CO | -29.8 ± 0.6 | 51.5 ± 0.6 |
| C=C1OC=C(O)N1C.O | +5.1 ± 0.6 | 85.1 ± 0.7 |